Isomers, calculated energies in kcal/mol (gas phase, electronic energies; best shapes found; ±0.6 kcal/mol)

C/C(O)=C(Cl)\C=N\O  0.0
CC(=O)/C(Cl)=C/NO  1.5
C=C(O)/C(Cl)=C/NO  13.9
ONC1CC(O)=C1Cl  21.3

CC(=O)NCC(C)OO  0.0
C/C(O)=N\CC(C)OO  13.8
C=C(O)NCC(C)OO  26.2

CC(CCO)C(=O)OO  0.0
C[C@@H]1CCO[C@@]1(O)OO  4.5
C[C@@H]1CCO[C@]1(O)OO  4.7

C#CC(=C)C(=C)Br  0.0
C#CC(=C=C)CBr  14.2
C=C=C1C(=C)C1Br  27.6

C[C@@H]1CC=CO[C@@H]1Br  0.0
CC1(Br)CC=COC1  0.4
C#CCC(C)(Br)CO  28.6

C=NC1(CCO)CO1  0.0
CN1OCCC1C=O  7.1
CN1OCC=C1CO  17.0
CN1OCCC12CO2  25.2
C=CC1(N(C)O)CO1  35.7

CSc1cnco1  0.0
C1=NCOC12CS2  15.8
CSC=C=NC=O  27.8
CSc1c[nH+][c-]o1  29.6
CO/C=N\C=C=S  37.5
[CH2-]/[S+]=C1/CN=CO1  52.0

CC1CP(CO)OC=N1  0.0
C/C(CPCO)=N/C=O  18.6
CC(=C/PCO)/N=C\O  23.3

C=C(Br)C(C)=S  0.0
C=C1SC1(C)Br  7.8
CC1(Br)CC1=S  17.9
CC1=C(CBr)S1  25.4
C=C1[C-](C)[S+]1Br  37.7

C[C@@H]1C[C@@](C)(O)SC1=O  0.0
CC(=S)CC(C)C(=O)O  7.2
CC(=O)CC(C)C(=O)S  8.8
CC(=O)CC(C)C(O)=S  9.9
C/C(O)=C/C(C)C(=O)S  16.8
C/C(O)=C\C(C)C(=O)S  20.1
CC(=C=O)CC(C)(O)S  32.3